[R]C(=C)C with methyl vinyl ether (addition): calculated barriers against R (gas phase, no zero-point energy; relative to separate molecules; lowest routes found)

R = methoxycarbonyl: C=C(C)C(=O)OC.C=COC → C=C(CCCOC)C(=O)OC

| R | barrier (eV) | reaction energy (eV) |
|---|---|---|
| methylsulfonyl | 1.48 ± 0.03 | -0.81 ± 0.03 |
| acetyl | 1.52 ± 0.02 | -0.85 ± 0.02 |
| methoxycarbonyl | 1.54 ± 0.02 | -0.80 ± 0.02 |
| oxiranyl | 1.54 ± 0.09 | -0.86 ± 0.02 |
| hydroxymethyl | 1.76 ± 0.02 | -0.78 ± 0.02 |